Lowest calculated barriers found (gas phase, no zero-point energy; products apart; closed-shell steps only; machine-learned potential)

reactant: N#C[C@]1(Cl)[C@@]2(O)O[C@]12F
product: N#CC(Cl)([C]O)C(=O)F
reaction energy: -32 ± 1 kcal/mol
barrier: 4 ± 1 kcal/mol


reactant: C=CCCC(C)(C)O
product: CC1CCC(C)(C)O1
reaction energy: -13 ± 1 kcal/mol
barrier: 54 ± 1 kcal/mol

reactant: C=CCCC(C)(C)O
product: C=CCCC(=C)C.O
reaction energy: 16 ± 1 kcal/mol
barrier: 69 ± 1 kcal/mol

reactant: C=CCCC(C)(C)O
product: CC1(C)CCCCO1
reaction energy: -12 ± 1 kcal/mol
barrier: 70 ± 1 kcal/mol

reactant: C=CCCC(C)(C)O
product: C=CCC=C(C)C.O
reaction energy: 15 ± 1 kcal/mol
barrier: 70 ± 1 kcal/mol

reactant: C=CCCC(C)(C)O
product: C.C=CCCC(C)=O
reaction energy: 8 ± 1 kcal/mol
barrier: 87 ± 1 kcal/mol

reactant: C=CCCC(C)(C)O
product: C=CCC.CC(C)=O
reaction energy: 10 ± 1 kcal/mol
barrier: 88 ± 1 kcal/mol

reactant: C=CCCC(C)(C)O
product: C[C@H]1CC[C@](C)(O)C1
reaction energy: -16 ± 1 kcal/mol
barrier: 95 ± 1 kcal/mol


reactant: CNC1=C=C(Cl)CCO1
product: C/N=C1/C=C(Cl)CCO1
reaction energy: -38 ± 1 kcal/mol
barrier: 25 ± 1 kcal/mol

reactant: CNC1=C=C(Cl)CCO1
product: C=C.CNC(=O)C#CCl
reaction energy: 11 ± 1 kcal/mol
barrier: 42 ± 1 kcal/mol

reactant: CNC1=C=C(Cl)CCO1
product: C=C(Cl)C#CNC.C=O
reaction energy: 28 ± 1 kcal/mol
barrier: 49 ± 1 kcal/mol

reactant: CNC1=C=C(Cl)CCO1
product: CC1=C(Cl)CCOC1=N
reaction energy: -48 ± 1 kcal/mol
barrier: 58 ± 1 kcal/mol


reactant: C=C(C)C1=CCNC1
product: CC1=C2CNCC2C1
reaction energy: 22 ± 1 kcal/mol
barrier: 51 ± 1 kcal/mol

reactant: C=C(C)C1=CCNC1
product: C=C(C)[C@H]1[C@@H]2CN[C@@H]21
reaction energy: 37 ± 1 kcal/mol
barrier: 76 ± 1 kcal/mol

reactant: C=C(C)C1=CCNC1
product: C=NC/C=C/C(=C)C
reaction energy: 14 ± 1 kcal/mol
barrier: 92 ± 2 kcal/mol


reactant: C/C(F)=C/C(C)(N)F
product: CC(=N)/C=C(/C)F.F
reaction energy: 11 ± 1 kcal/mol
barrier: 39 ± 1 kcal/mol

reactant: C/C(F)=C/C(C)(N)F
product: C=C(C)F.CC(=N)F
reaction energy: 15 ± 1 kcal/mol
barrier: 82 ± 2 kcal/mol

reactant: C/C(F)=C/C(C)(N)F
product: C.C/C(F)=C/C(=N)F
reaction energy: 13 ± 1 kcal/mol
barrier: 107 ± 1 kcal/mol


reactant: C=C1NN(C)CN1C
product: C=NCN(C)C(C)=N
reaction energy: -20 ± 1 kcal/mol
barrier: 51 ± 1 kcal/mol

reactant: C=C1NN(C)CN1C
product: CC1=NN(C)CN1C
reaction energy: -15 ± 1 kcal/mol
barrier: 60 ± 1 kcal/mol

reactant: C=C1NN(C)CN1C
product: C=C1[N-]N(C)C[NH+]1C
reaction energy: 39 ± 1 kcal/mol
barrier: 74 ± 1 kcal/mol